Computed barriers and reaction energies (gas phase, electronic energies; products apart; ±0.8 kcal/mol)

CC[C:1](F)(C(C#N)=[O:4])[S:2][CH2:3]O → CC/[C:1](F)=C(/C#N)[OH:4].O[CH:3]=[S:2] (fragmentation): broken C1-S2, C3-H5; formed O4-H5; ΔE 13.6 kcal/mol, barrier 42.9 kcal/mol

CCC(F)(C(=O)C#N)[S:1][CH2:2][OH:3] → CCC(F)(C(=O)C#N)[SH:1].[CH2:2]=[O:3] (loss of formaldehyde): broken S1-C2, O3-H4; formed S1-H4; ΔE 20.7 kcal/mol, barrier 47.8 kcal/mol